Ring closure (ring of 4), calculated (gas phase, no zero-point energy; closed-shell steps only; from a machine-learned potential)

barrier in eV
- C/C=C/C(C=S)=C\C → C[C@@H]1C(C=S)=C[C@@H]1C: 1.85 ± 0.02
- O=C=C(F)C1=CNCO1 → O=C1C(F)=C2OCNC12: 0.81 ± 0.03
- C=[N+](C)COC → CN1C[O+](C)C1: 1.81 ± 0.02
- NN1S[C@@H](Cl)[C@@H]1C#CO → N[N+]12SC(Cl)C1[C-]=C2O: 1.84 ± 0.03
- C=C=C(C[C@@H]1C[C@H]1C)N=C=O → C=C1C(=O)N=C1C[C@@H]1C[C@H]1C: 1.50 ± 0.03
- BC(=C)C(C)(Cl)NC → [BH2-]=C1C[NH+](C)C1(C)Cl: 1.91 ± 0.02
- C=C(CC)/N=C(\F)C(C)C → CCC1=NC(F)(C(C)C)C1: 2.06 ± 0.03
- CC(C)/C(C=N)=C\CO → CC(C)C1=CNC1CO: 2.05 ± 0.03
- O=C=NC1=C2CN2O1 → O=C1N=C2ON3CC123: 0.87 ± 0.02
- C=[N+](C)CN(C)C → CN1C[N+](C)(C)C1: 1.22 ± 0.02
- C=[N+](C)CN → CN1C[NH2+]C1: 1.63 ± 0.02
- C=C/N=C(\Cl)OC(=O)F → O=C(F)OC1(Cl)CC=N1: 2.05 ± 0.03